Ring closure (ring of 4), calculated reaction energy (gas phase, no zero-point energy; closed-shell steps only; machine-learned potential)

(reaction energy; kcal/mol)
O=C=C(OSOCO)C(=O)Cl | O=C1OC(Cl)=C1OSOCO | +22.8 ± 0.8
C=N/C(=C/O)C(C)N | C[C@H](N)C1=NC[C@@H]1O | +0.7 ± 0.6
C/C=C/N=C=C(C)F | C/C(F)=C1/N=CC1C | -6.6 ± 0.6
C=C(N=O)C(C)(C)SC | CSC(C)(C)C1=NOC1 | -6.5 ± 0.6
C/C=C(/CON)N=O | CC1ON=C1CON | -2.9 ± 0.6
C=C/C(N)=C/CC | CCC1CC=C1N | +8.2 ± 0.5
OCOC#CC(=S)Cl | OCOC1=C=C(Cl)S1 | +40.9 ± 0.6
C=C/C(C)=C/C=O | C=CC1(C)C=CO1 | +27.8 ± 0.3
C=C(CCl)C(=N)S | SC1=C(CCl)CN1 | +19.1 ± 0.5
C#C[C@H]1C[C@H](F)N1 | FC1CC2[C-]=C[NH+]12 | +57.8 ± 0.5